Lowest calculated barriers found (electronic energies, gas phase; products apart; ±0.6 kcal/mol)

C=C(N)OC(=O)C(=N)N[SiH3]

| product | barrier (kcal/mol) | reaction energy (kcal/mol) | kind |
|---|---|---|---|
| N=C1CC(N)(N[SiH3])C(=O)O1 | 50.0 | -9.8 |  |
| N=C1CC(O)(C(=N)N[SiH3])O1 | 60.1 | 7.9 |  |
| N=C1CNC(N[SiH3])C(=O)O1 | 87.1 | 0.9 |  |

CCC(=O)C(C)(C)Cl

| product | barrier (kcal/mol) | reaction energy (kcal/mol) | kind |
|---|---|---|---|
| C=C(C)C(=O)CC.Cl | 54.5 | 17.3 | loss of hydrogen chloride |
| C/C=C(\O)C(C)(C)Cl | 74.3 | 9.1 | [1,3] hydrogen shift |
| C=C(C)Cl.CCC=O | 86.6 | 29.7 |  |
| CC(C)Cl.CC=C=O | 86.9 | 28.7 |  |
| C=C(OC)C(C)(C)Cl | 99.5 | 21.7 | [1,3] shift of a group |